Computed reactions and their energies (electronic energies, gas phase; reactants and products apart; closed-shell steps only)

reactant: CC/[C:1](N)=C/O[SiH3:2]
product: CC[CH:1](N)/C=[O+]/[SiH2-:2]
bonds: broken Si2–H3; formed C1–H3
reaction energy: 224 ± 2 kJ/mol

reactant: CC/C(N)=[CH:1]/[O:2][SiH3:3]
product: CCC(N)=[C:1]=[O:2].[SiH4:3]
bonds: broken C1–H4, O2–Si3; formed Si3–H4
reaction energy: 222 ± 2 kJ/mol

reactant: CC/C(=C/[O:2][SiH3:3])[NH2:1]
product: CCC(C=[O:2])=[NH:1].[SiH4:3]
bonds: broken N1–H4, O2–Si3; formed Si3–H4
reaction energy: 172 ± 2 kJ/mol

reactant: C[CH2:1]/C(=C/O[SiH3])[NH2:2]
product: C/[CH:1]=C(/[CH-]O[SiH3])[NH3+:2]
bonds: broken C1–H3; formed N2–H3
reaction energy: 277 ± 2 kJ/mol


reactant: CC(C)N[SiH3:1].O=c1oo[cH:3][n:2]1
product: CC(C)N[SiH2:1][N:2]1C(=O)OO[CH2:3]1
bonds: broken Si1–H4; formed Si1–N2, H4–C3
reaction energy: -162 ± 3 kJ/mol

reactant: CC(C)N[SiH3:1].c1n[c:3](=[O:2])oo1
product: CC(C)N[SiH2:1][O:2][CH:3]1N=COO1
bonds: broken Si1–H4; formed Si1–O2, H4–C3
reaction energy: -142 ± 3 kJ/mol

reactant: CC(C)[NH:1][SiH3].O=c1oo[cH:3][n:2]1
product: CC(C)[N:1]([SiH3])[CH:3]1OOC(=O)[NH:2]1
bonds: broken N1–H4; formed N1–C3, H4–N2
reaction energy: -60 ± 3 kJ/mol


reactant: CC[C:1]1([CH3:2])C(=O)CC[O:3]1
product: CC[C:1](C(=O)CC[OH:3])=[CH2:2]
bonds: broken C1–O3, C2–H4; formed O3–H4
reaction energy: 55 ± 2 kJ/mol

reactant: CCC1(C)C(=O)[CH2:2]C[O:1]1
product: CCC1(C)C([O-])=[CH:2]C[OH+:1]1
bonds: broken C2–H3; formed O1–H3
reaction energy: 256 ± 2 kJ/mol

reactant: C[CH2:1][C:2]1(C)C(=O)CC[O:3]1
product: C/[CH:1]=[C:2](/C)C(=O)CC[OH:3]
bonds: broken C1–H4, C2–O3; formed O3–H4
reaction energy: 55 ± 2 kJ/mol

reactant: C[CH2:1][C:2]1(C)OCC[C:3]1=O
product: C/[CH:1]=[C:2](\C)OCC[CH:3]=O
bonds: broken C1–H4, C2–C3; formed C3–H4
reaction energy: 91 ± 2 kJ/mol

reactant: CCC1(C)OC[CH2:1]C1=[O:2]
product: CCC1(C)OC[CH:1]=C1[OH:2]
bonds: broken C1–H3; formed O2–H3
reaction energy: 49 ± 2 kJ/mol

reactant: CC1(C[CH3:1])OCC[C:2]1=[O:3]
product: C[C@]12C[CH2:1][C@@:2]1([OH:3])CCO2
bonds: broken C1–H4; formed C1–C2, O3–H4
reaction energy: 64 ± 2 kJ/mol